Calculated reactions, lowest barriers found (electronic energies, gas phase; products apart; closed-shell steps only)

reaction, barrier, reaction energy (kcal/mol)
NC#COC(N)Br -> N=CBr.NC=C=O | 24.2 ± 0.6 | -13.8 ± 0.5
NC#COC(N)Br -> N=CBr.NC#CO | 39.6 ± 0.5 | 14.4 ± 0.5
C=C(F)C1(OC)CN1 -> C/C(F)=C1\CN1.C=O | 62.5 ± 0.6 | 24.2 ± 0.6
C=C(F)C1(OC)CN1 -> C=C(F)C1=NC1.CO | 65.3 ± 0.6 | 25.8 ± 0.6
C=C(F)C1(OC)CN1 -> C=C(F)C(=O)CNC | 71.6 ± 0.6 | -23.5 ± 0.6
C=C(F)C1(OC)CN1 -> C=C1NCC1(F)OC | 84.1 ± 0.6 | -7.6 ± 0.6
C=C(F)C1(OC)CN1 -> CO[C@@]12N[C@@H]1[C@@]2(C)F | 87.0 ± 2.1 | 24.1 ± 0.6